Easiest reactions found, calculated (electronic energies, gas phase; reactants and products apart; machine-learned potential)

Reactions of CC1C=C(CBr)N(C)CO1
* C/C=C/C(CBr)=N/C.C=O, activation energy 160 ± 3 kJ/mol; reaction energy 114 ± 3 kJ/mol  (retro-[4+2] cycloaddition)
* Br.C=C1C=C(C)OCN1C, activation energy 214 ± 4 kJ/mol; reaction energy 45 ± 3 kJ/mol  (loss of hydrogen bromide)

Reactions of CC1=C(NF)NC1P
* C[C@@]1(F)C(=N)N[C@H]1P, activation energy 111 ± 9 kJ/mol; reaction energy -267 ± 2 kJ/mol  ([1,3] shift of a group)
* C/C(=C\P)C(=N)NF, activation energy 116 ± 2 kJ/mol; reaction energy -99 ± 2 kJ/mol  (ring opening)
* C/C(=C/P)C(=N)NF, activation energy 118 ± 2 kJ/mol; reaction energy -95 ± 2 kJ/mol  (ring opening)
* C=C1C(=N)NC1P.F, activation energy 180 ± 9 kJ/mol; reaction energy -199 ± 2 kJ/mol  (loss of hydrogen fluoride)
* C/C(C=P)=C(/N)NF, activation energy 182 ± 2 kJ/mol; reaction energy -90 ± 2 kJ/mol
* CC1=C([N-]F)[NH2+]C1P, activation energy 251 ± 2 kJ/mol; reaction energy 104 ± 2 kJ/mol  ([1,3] hydrogen shift)
* CC(=C=NF)C(N)P, activation energy 266 ± 2 kJ/mol; reaction energy -26 ± 2 kJ/mol

Reactions of CC(C)C(S)S.N=COC(=O)Cl
* CC(C)C(S)SC(=O)Cl.N=CO, activation energy 200 ± 4 kJ/mol; reaction energy -49 ± 4 kJ/mol